Easiest reactions found, calculated (gas phase, no zero-point energy; reactants and products apart; closed-shell steps only)

reaction, barrier, reaction energy (kcal/mol)
C=NC(=C=O)SN>>NSC1=NCC1=O,31.4 ± 0.5,-1.0 ± 0.5
C=NC(=C=O)SN>>NC/N=C1\SC1=O,46.6 ± 0.5,-4.2 ± 0.5
C=NC(=C=O)SN>>C=N/C(=C\[O-])[S+]=N,49.8 ± 0.5,12.8 ± 0.5
C=NC(=C=O)SN>>C#N.NSC#CO,65.6 ± 0.5,37.3 ± 0.5
CC=C=N/C(C)=C/NO>>C=C(C=N)N=C=CC.O,41.9 ± 2.1,-24.4 ± 0.7
CC=C=N/C(C)=C/NO>>CC=C=NC(C)/C=N/O,58.4 ± 0.6,-9.8 ± 0.7
CC=C=N/C(C)=C/NO>>CCC1=NC1(C)/C=N\O,68.9 ± 0.6,-5.4 ± 0.7
CC=C=N/C(C)=C/NO>>CC=C=[N+]=C(C)CN[O-],75.2 ± 2.1,28.4 ± 0.6
Fc1nccc(OC(F)(F)F)n1>>Fc1ccnc(F)n1.O=C(F)F,70.3 ± 0.9,8.9 ± 0.8
Fc1nccc(OC(F)(F)F)n1>>FC(F)(F)OC1(F)N=C=CC=N1,107.3 ± 0.9,72.5 ± 0.8
Fc1nccc(OC(F)(F)F)n1>>FC1C=C(OC(F)(F)F)N=C=N1,118.5 ± 0.9,69.3 ± 0.9
Fc1nccc(OC(F)(F)F)n1>>FC1=NC=C=C(OC(F)(F)F)N1,129.1 ± 0.8,61.0 ± 0.8
CN1CCCC1(N)CO>>CNCCCC(=N)CO,46.1 ± 0.6,10.4 ± 0.6
CN1CCCC1(N)CO>>CCCN(C)C(=N)CO,84.8 ± 0.6,4.0 ± 0.6
C=CC(=N)Cl.C[C@H]1NO[C@@H]1S>>C[C@H]1NO[C@@H]1S[C@@H](C)C(=N)Cl,45.7 ± 2.2,-22.0 ± 0.8
N=COC1NCCC1=O>>NC=O.O=C1C=NCC1,21.0 ± 0.6,-1.2 ± 0.6
N=COC1NCCC1=O>>N=CO[C@H]1N2CC[C@]12O,89.6 ± 0.6,43.7 ± 0.6